Isomers by computed energy, kcal/mol (electronic energies, gas phase; best shapes found; from a machine-learned potential, ±0.6 kcal/mol)

isomer,energy
C=C1CSCC1=O,0
C=C1COC(=S)C1,9
C=C1COCC1=S,19
CC1=C(C=S)OC1,39
C1OC2=C1CSC2,41
C=C1COC12CS2,41

---

isomer,energy
CSSC(C)F,0
CSSCCF,4
FCCSCS,12

---

isomer,energy
CC(=O)C[C@@H]1C[C@@H](C)CSS1,0
C=C(C)CSSCCC(C)=O,18
C=C(C)CSSC/C=C(/C)O,27

---

isomer,energy
C=CC(C)/C(SC)=C(\C)O,0
CO[C@@]1(C)C(=S)[C@H](C)[C@H]1C,9
C=C[C@@H](C)C(=S)[C@@H](C)OC,12
C=CC(C)/C(S)=C(\C)OC,14

---

isomer,energy
CC1=NC(Cl)C(=O)O1,0
CC1(Cl)N=CC(=O)O1,3
C=C(Cl)/N=C\C(=O)O,25
CN(C=C=O)C(=O)Cl,25

---

isomer,energy
CC(=O)CCSSCc1ccco1,0
CC(=O)CCSSCC#CCC=O,34
CC(=O)CCS[SH+][CH-]c1ccco1,46
CC(=O)C[C@@H]1SSC[C@H]2C=C[C@H]1O2,46